Calculated relative energies of isomers, kcal/mol (gas phase, electronic energies; best shapes found; ±0.5 kcal/mol)

| isomer | energy |
|---|---|
| CC1=NCC1C(F)F | 0 |
| C=N/C(C)=C\C(F)F | 0 |
| C=N/C(C)=C/C(F)F | 1 |
| C=C1NCC1C(F)F | 6 |

| isomer | energy |
|---|---|
| CSC(N)=O | 0 |
| NC(=O)CS | 3 |
| N=C(O)CS | 15 |
| N/C(O)=C/S | 21 |
| NC1(O)CS1 | 28 |
| [NH2+]=C(O)C[S-] | 34 |